Calculated relative energies of isomers, kJ/mol (gas phase, no zero-point energy; best shapes found; from a machine-learned potential, ±2 kJ/mol)

C[C@H]1C[SiH2]P[C@@]1(O)Cl < CC(C[SiH2]P)C(=O)Cl < CCC[SiH2]PC(=O)Cl
0, 7, 10